Computed activation energies (gas phase, no zero-point energy; closed-shell steps only; from a machine-learned potential)

O=CCC(=O)CC1CC1
* O=C/C=C(/O)CC1CC1, barrier 57.3 ± 0.4 kcal/mol
* O=C/C=C(\O)CC1CC1, barrier 58.6 ± 0.4 kcal/mol
* O=C(/C=C/O)CC1CC1, barrier 61.6 ± 0.4 kcal/mol
* OC1C/C(=C/C2CC2)O1, barrier 61.9 ± 0.4 kcal/mol
* O=CC/C(O)=C\C1CC1, barrier 68.1 ± 0.4 kcal/mol
* C=CCCC(=O)CC=O, barrier 68.3 ± 0.4 kcal/mol
* C=C=O.O=CCC1CC1, barrier 69.0 ± 0.4 kcal/mol
* C/C=C/CC(=O)CC=O, barrier 70.7 ± 2.0 kcal/mol
* C=C(C)CC(=O)CC=O, barrier 71.6 ± 2.1 kcal/mol

---

CN/C(CS)=C(/N)Cl
* C=C(NC)C(=N)Cl.S, barrier 35.0 ± 0.6 kcal/mol
* CN[C@@]1([C@H](N)Cl)CS1, barrier 39.7 ± 0.6 kcal/mol
* CNC(=C=N)CS.Cl, barrier 42.3 ± 0.6 kcal/mol
* CN/C(=C/S)C(=N)Cl.[H][H], barrier 74.6 ± 0.6 kcal/mol

---

C/C(O)=C1/C(=N)CSCC1O
* CC(=O)C1=C(N)CSCC1O, barrier 5.1 ± 0.8 kcal/mol
* C=C(N)/C(=C(/C)O)C(O)C=S, barrier 67.5 ± 0.8 kcal/mol
* CC(=O)/C=C(\N)CSCC=O, barrier 79.3 ± 0.8 kcal/mol
* C=C(O)/C(=C/O)C(=N)CSC, barrier 83.8 ± 0.8 kcal/mol
* CSCC(O)/C(C#N)=C(\C)O, barrier 106.7 ± 0.8 kcal/mol

---

CCCC(C)(Cl)/C=C/C(O)=S
* CCCC(C)(Cl)/C=C/C(=O)S, barrier 32.9 ± 0.8 kcal/mol
* CC/C=C(C)/C=C/C(O)=S.Cl, barrier 51.2 ± 0.8 kcal/mol
* CC/C=C(C)\C=C\C(O)=S.Cl, barrier 53.4 ± 0.8 kcal/mol
* CCCC(C)(Cl)C=C=C(O)S, barrier 69.1 ± 0.8 kcal/mol
* CCCC(C)(Cl)C=C=C=S.O, barrier 88.6 ± 0.8 kcal/mol